Calculated barriers (gas phase, electronic energies; relative to the pair in contact; closed-shell steps only; machine-learned potential, ±0.7 kcal/mol)

Start: C=[N+]([O-])[O-].ClCCC1CC1

| product | barrier (kcal/mol) | kind |
|---|---|---|
| O=[N+]([O-])CCCC1CC1.[Cl-] | 18.1 | substitution at carbon |
| C=[N+]([O-])OCCC1CC1.[Cl-] | 19.5 | substitution at carbon |
| O=[N+]([O-])CCCCl.[CH-]1CC1 | 79.0 | substitution at carbon |

Start: F.N#C/[C-]=C/Oc1ccccc1

| product | barrier (kcal/mol) | kind |
|---|---|---|
| F/C=C\Oc1ccccc1.[C-]#N | 63.0 |  |

Start: C=[N+]([O-])[O-].ClCCBr

| product | barrier (kcal/mol) | kind |
|---|---|---|
| O=[N+]([O-])CCCCl.[Br-] | 14.5 | substitution at carbon |
| C=[N+]([O-])OCCCl.[Br-] | 16.0 | substitution at carbon |
| C=[N+]([O-])OCCBr.[Cl-] | 19.9 | substitution at carbon |
| C=CCl.C=[N+]([O-])O.[Br-] | 22.6 | loss of bromide |
| C=CCl.C[N+](=O)[O-].[Br-] | 23.6 | loss of bromide |
| C=CBr.C[N+](=O)[O-].[Cl-] | 25.5 | loss of chloride |